Calculated relative energies of isomers, kJ/mol (gas phase, electronic energies; best shapes found)

C=C(C)/C(C)=N/C=O  0
C=C=C(C)N(C)C=O  71 ± 2
C=C1C(=C)N(C)C1O  113 ± 2
CC#CCO/C=N/C  149 ± 2

---

C/C=C1/CC(OC)OC1=O  0
C/C=C(\C=O)CC(=O)OC  13 ± 2
CCC(=C=O)CC(=O)OC  31 ± 2
C/C=C1/C[C@@H]2OC[C@@]1(O)O2  69 ± 2
C=CC1=C(O)OC(OC)C1  90 ± 2
COC(C)C(=C=O)CC=O  129 ± 2
C=CC(=C=O)CC(O)OC  130 ± 2
C[C@@H]1CO[C@H]2CC1=C(O)O2  184 ± 2

---

C=C(CCNC(C)=O)OC  0
C=C1NCCC1(CO)OC  71 ± 3
CO[C@@]12CCN[C@]1(C)OC2  84 ± 3

---

CCC(C)(C)C(=O)O  0
CC(C)CCC(=O)O  4 ± 1
C=C(C)C(O)(O)CC  105 ± 1
CC1(C)CCC1(O)O  113 ± 1

---

C=CC(=N)NS  0
S/N=C1/CCN1  24 ± 2
[S-]NC1=[NH+]CC1  42 ± 2
SNC1=NCC1  45 ± 2
SNC1=CCN1  105 ± 2
S[N-]C1=CC[NH2+]1  209 ± 2

---

C=C(CF)CC(C)C  0
CC(C)CC1(F)CC1  20 ± 2
CC(C)[C@@H]1C[C@@H]1CF  26 ± 2